[1,3] shift of a group, calculated barrier and reaction energy (electronic energies, gas phase; closed-shell steps only)

barrier, reaction energy in kcal/mol
CCC1(C(=S)OC)CCC1 | CCC1(C(=O)SC)CCC1 | 50.5 ± 0.7 | -13.2 ± 0.7
CBC/C(=C/C)SC | C=C(SC)C(C)BC | 6.8 ± 0.6 | +1.7 ± 0.6
CC(N)(O)N=C=S | C/C(N)=N\C(O)=S | 38.4 ± 0.5 | -6.8 ± 0.5
COC(=S)N1CCC1Br | COC1=NC(Br)CCS1 | 69.6 ± 0.6 | -15.1 ± 0.7
C=C1N=C(SC)CO1 | C=C1OCC(=S)N1C | 65.1 ± 0.6 | -6.1 ± 0.6
C/C=C(/N)C(O)[SiH2]CC | CC[SiH2]/C=C(/N)C(C)O | 72.5 ± 0.6 | -8.9 ± 0.6
C=C1CC[C@@H]2[C@@H](F)[C@]12F | FC1=C2CC[C@@H]1[C@@H](F)C2 | 81.0 ± 2.1 | +46.0 ± 2.1
ClC=C=C=CBr | C#C/C(Br)=C\Cl | 57.4 ± 2.0 | -8.1 ± 0.4
O=C(/C=C/O)C[N+](=O)[O-] | C=[N+]([O-])OC(=O)/C=C/O | 51.6 ± 0.6 | +10.3 ± 0.6
C=C1N=CCN1Br | BrCC1=NCC=N1 | 28.3 ± 2.1 | -31.1 ± 0.5